Computed reactions and their energies (gas phase, electronic energies; reactants and products apart; from a machine-learned potential)

From CS.O=Cc1cccs1
- CSC1C=CS/C1=C/O: reaction energy 16 ± 3 kJ/mol  (addition)
- CSC(O)c1cccs1: reaction energy -44 ± 3 kJ/mol  (addition)
- CS[C@@H]1C=C[C@@H](C=O)S1: reaction energy 10 ± 3 kJ/mol  (addition)
- CSC1(C=O)C=CCS1: reaction energy 7 ± 3 kJ/mol  (addition)
- CSC1C=C(C=O)SC1: reaction energy -1 ± 3 kJ/mol  (addition)
- CS[C@@H]1C=CS[C@H]1C=O: reaction energy 1 ± 3 kJ/mol  (addition)
- CSC=O.c1ccsc1: reaction energy -13 ± 3 kJ/mol

* * *

From CN(C)C=O.CS
- CSC(O)N(C)C: reaction energy 18 ± 2 kJ/mol  (addition)
- CNC.CSC=O: reaction energy 44 ± 2 kJ/mol
- CNC.O=CCS: reaction energy 77 ± 2 kJ/mol
- CSC(=O)N(C)C.[H][H]: reaction energy 25 ± 2 kJ/mol
- COC(S)N(C)C: reaction energy 57 ± 2 kJ/mol

* * *

From CS.NC=O
- CSC(N)O: reaction energy 4 ± 1 kJ/mol  (addition)
- CSC=O.N: reaction energy 12 ± 1 kJ/mol
- NC(O)CS: reaction energy -10 ± 1 kJ/mol  (addition)

* * *

From CS.C[Si](C)(C)C=O
- CSC(O)[Si](C)(C)C: reaction energy -86 ± 2 kJ/mol  (addition)
- CSC=O.C[SiH](C)C: reaction energy -37 ± 2 kJ/mol
- C[Si](C)(C)C(O)CS: reaction energy -88 ± 2 kJ/mol  (addition)

* * *

From CS.O=Cc1ccc(Cl)cc1
- CSC(O)c1ccc(Cl)cc1: reaction energy -51 ± 3 kJ/mol  (addition)
- CS[C@]1(C=O)C=C[C@@H](Cl)C=C1: reaction energy 60 ± 3 kJ/mol  (addition)
- CSC1(C=O)C=CC(Cl)=CC1: reaction energy 53 ± 3 kJ/mol  (addition)
- CSC1CC(Cl)=CC=C1C=O: reaction energy 28 ± 3 kJ/mol  (addition)

* * *

From COC=O.CS
- COC(O)SC: reaction energy 7 ± 2 kJ/mol  (addition)
- CO.CSC=O: reaction energy 26 ± 2 kJ/mol
- CO.O=CCS: reaction energy 59 ± 2 kJ/mol
- COC(O)CS: reaction energy -7 ± 2 kJ/mol  (addition)

* * *

From CS.O=CB(O)O
- CS[B-](O)([OH2+])C=O: reaction energy 44 ± 2 kJ/mol  (addition)
- CSC(O)B(O)O: reaction energy -77 ± 2 kJ/mol  (addition)
- C=O.CSB(O)O: reaction energy -43 ± 2 kJ/mol
- COC(S)B(O)O: reaction energy -44 ± 2 kJ/mol

* * *

From CS.O=CC1CO1
- CS[C@@H](O)[C@@H]1CO1: reaction energy -65 ± 2 kJ/mol  (addition)
- CSC(C=O)CO: reaction energy -147 ± 2 kJ/mol